Isomers by computed energy, kcal/mol (gas phase, electronic energies; best shapes found; ±0.5 kcal/mol)

isomer,energy
CNBS/C=C/C(C)=N,0.0
CNBSC1C=C(C)N1,18.6
[CH2-]C1=CC(SBNC)[NH2+]1,65.2

isomer,energy
C=C(C(=O)Cl)C(C)(C)C,0.0
CC1(C)CCC1C(=O)Cl,0.1
CC1(C)CC/C1=C(\O)Cl,21.7

isomer,energy
C=C1CC(O)/C(=C\O)O1,0.0
C=C(C)O/C(C=O)=C/O,1.9
C[C@@]12C[C@H](O)[C@]1(C=O)O2,15.1

isomer,energy
CC1(C2CCC2)OCCO1,0.0
C=COC(C)(O)C1CCC1,6.0
C=C(OCCO)C1CCC1,15.9
CC(OCCO)=C1CCC1,17.7

isomer,energy
CC(=O)OCCS,0.0
CC1(S)OCCO1,17.9
CC(=S)OCCO,18.4
SCC1OCCO1,22.3
C=C(S)OCCO,33.8

isomer,energy
C[C@@H]1CCO[C@H]1Br,0.0
CC(C=O)CCBr,1.6
C[C@H]1OCC[C@@H]1Br,2.3
C=C[C@@H](C)[C@@H](O)Br,10.8
C/C(=C\Br)CCO,14.3